Computed reactions and their energies (gas phase, electronic energies; products apart; from a machine-learned potential, ±3 kJ/mol)

reaction, reaction energy (kJ/mol)
C=C=C=C(C)OCN -> C=C=CC(C)=O.C=N | 4
C=C=C=C(C)OCN -> C=C=C(CN)C(C)=O | -100
C=C=C=C(C)OCN -> C=CC#CC.NC=O | -53
C=C=C=C(C)OCN -> C=C=C=C(C)O.C=N | 86
C=NN/C(O)=N\NC(C)CC -> C=NNC(=O)NNC(C)CC | -58
C=NN/C(O)=N\NC(C)CC -> C=NN.CCC(C)NN=C=O | 59
C=NN/C(O)=N\NC(C)CC -> C=N[N-]/C([OH2+])=N\NC(C)CC | 236
C=CC(OCC)C(=C)N -> C=C(N)/C=C/C.CC=O | 2
C=CC(OCC)C(=C)N -> C=C/C=C(/C)N.CC=O | -2
C=CC(OCC)C(=C)N -> CCOC1CCCC1=N | -79
C=CC(OCC)C(=C)N -> C=C.C=CC(O)C(=C)N | 79
C=CC(OCC)C(=C)N -> CCOC1=CCCC1N | -68
C=CC(OCC)C(=C)N -> C=C(N)[C@@H]1OCC[C@H]1C | -83